Computed reactions and barriers (gas phase, electronic energies; relative to separate molecules; products apart, ions in contact; closed-shell steps only; ±2 kJ/mol)

reactant: S=C=NN[CH:2]([OH:1])[OH:3]
product: S=C=NN[CH:2]=[O:3].[OH2:1]
bonds: broken O1–C2, O3–H4; formed O1–H4
barrier: 178 kJ/mol
reaction energy: 0 kJ/mol

reactant: OC(NN=[C:2]=[S:3])[OH:1]
product: OC1NN=[C:2]([SH:3])[O:1]1
bonds: broken O1–H4; formed O1–C2, S3–H4
barrier: 181 kJ/mol
reaction energy: -26 kJ/mol

reactant: O[CH:1](O)[NH:2][N:3]=C=[S:4]
product: C(#[N:3])[SH:4].O[C:1](O)=[NH:2]
bonds: broken C1–H5, N2–N3; formed S4–H5
barrier: 188 kJ/mol
reaction energy: -77 kJ/mol

reactant: O[CH:2]([OH:1])[NH:3]N=[C:4]=S
product: O[CH:2]=[O:1].S=[CH:4]N=[NH:3]
bonds: broken O1–H5, C2–N3; formed C4–H5
barrier: 221 kJ/mol
reaction energy: 79 kJ/mol

reactant: O[CH:2]([OH:1])[NH:3]N=C=S
product: O/[CH:2]=[N:3]/N=C=S.[OH2:1]
bonds: broken O1–C2, N3–H4; formed O1–H4
barrier: 222 kJ/mol
reaction energy: 23 kJ/mol

reactant: CC(C)(ON)[N:1](C1=[N:4]C1)[CH2:2][NH2:3]
product: CC(C)(ON)/[N:1]=C1/C[NH:4]1.[CH2:2]=[NH:3]
bonds: broken N1–C2, N3–H5; formed N4–H5
barrier: 199 kJ/mol
reaction energy: 88 kJ/mol

reactant: CC(C)(ON)[N:1](C1=NC1)[CH2:2][NH2:3]
product: CC(C)(ON)[NH:1]C1=NC1.[CH2:2]=[NH:3]
bonds: broken N1–C2, N3–H4; formed N1–H4
barrier: 234 kJ/mol
reaction energy: 68 kJ/mol

reactant: C[C@H]1NC[C@@:2]([O:1]C)([OH:3])S1
product: CC1NC[C:2](=[O:3])S1.C[OH:1]
bonds: broken O1–C2, O3–H4; formed O1–H4
barrier: 173 kJ/mol
reaction energy: 10 kJ/mol

reactant: C/C=[C:1](/[CH3:2])[O:3]C(Br)=[O:4]
product: BrC(=[O:3])[OH:4].CC=[C:1]=[CH2:2]
bonds: broken C1–O3, C2–H5; formed O4–H5
barrier: 235 kJ/mol
reaction energy: 126 kJ/mol

reactant: C/C(=C/[CH3:1])[O:2][C:3](=O)Br
product: CC(C=[CH2:1])=[O:2].O=[CH:3]Br
bonds: broken C1–H4, O2–C3; formed C3–H4
barrier: 244 kJ/mol
reaction energy: 82 kJ/mol

reactant: C/[CH:1]=[C:2](/C)O[C:3](=O)[Br:4]
product: C[C@H:1]([C@:2]1(C)O[C:3]1=O)[Br:4]
bonds: broken C3–Br4; formed C1–Br4, C2–C3
barrier: 281 kJ/mol
reaction energy: 51 kJ/mol

reactant: CC(C)N[CH:3]=[CH2:2].C[C@@H]1N[C@H:1]1SN
product: CC(C)N[C@@H:3]([C@@:1]1(SN)N[C@H]1C)[CH3:2]
bonds: broken C1–H4; formed C1–C3, H4–C2
barrier: 262 kJ/mol
reaction energy: -93 kJ/mol

reactant: C/C(=[NH+]/CCO)[O:1][CH2:2]N
product: CC(NCCO)=[O:1].[NH2+]=[CH2:2]
bonds: broken O1–C2
barrier: 60 kJ/mol
reaction energy: 16 kJ/mol

reactant: C/[C:1](OCN)=[NH+:2]/CC[OH:3]
product: C[C:1]1(OCN)[NH2+:2]CC[O:3]1
bonds: broken O3–H4; formed C1–O3, N2–H4
barrier: 239 kJ/mol
reaction energy: 17 kJ/mol